Calculated reaction path (electronic energies, gas phase; from a machine-learned potential, ±3 kJ/mol)

C[C@@H](F)[C@@H](C)C#CNN → C[C@@H](F)[C@@H](C)/C=[C-]/[NH+]=N ([1,4] hydrogen shift)

Start (Å)
C 0.9 1.4 1.7
C 1.0 1.5 0.2
F 2.2 2.1 -0.1
C 1.0 0.2 -0.6
C 2.1 -0.8 -0.1
C -0.3 -0.5 -0.5
C -1.4 -1.0 -0.5
N -2.6 -1.6 -0.4
N -3.5 -1.2 -1.4
H 1.7 0.8 2.1
H 0.8 2.4 2.1
H -0.0 0.8 1.9
H 0.2 2.1 -0.3
H 1.3 0.4 -1.6
H 2.2 -1.7 -0.8
H 1.9 -1.2 0.9
H 3.1 -0.3 -0.1
H -2.9 -1.7 0.5
H -4.1 -2.0 -1.6
H -4.0 -0.4 -1.1

Saddle point (Å), 241 kJ/mol above the start
C 0.7 1.5 1.6
C 0.6 1.5 0.1
F 1.7 2.2 -0.3
C 0.7 0.2 -0.6
C 1.9 -0.7 -0.2
C -0.6 -0.6 -0.3
C -1.0 -1.8 -0.0
N -2.2 -2.1 -0.5
N -2.6 -1.3 -1.4
H 1.6 1.0 2.0
H 0.6 2.5 2.0
H -0.2 1.0 2.0
H -0.2 2.1 -0.3
H 0.7 0.3 -1.6
H 2.0 -1.6 -0.8
H 1.9 -1.0 0.9
H 2.8 -0.1 -0.3
H -2.8 -2.6 0.2
H -3.7 -1.3 -1.4
H -1.9 -0.3 -0.8

Product (Å), 73 kJ/mol from the start
C 0.7 1.3 1.7
C 0.8 1.6 0.3
F 2.1 2.2 0.0
C 0.7 0.5 -0.7
C 1.7 -0.7 -0.4
C -0.8 0.0 -0.7
C -1.2 -1.2 -0.4
N -2.3 -1.9 -0.4
N -2.9 -2.4 -1.5
H 1.5 0.6 2.0
H 0.8 2.2 2.4
H -0.2 0.8 2.0
H 0.1 2.4 0.0
H 0.9 0.9 -1.7
H 1.6 -1.4 -1.2
H 1.4 -1.2 0.5
H 2.7 -0.3 -0.4
H -2.7 -2.1 0.5
H -3.6 -3.0 -1.1
H -1.5 0.7 -0.9

Bond lengths, start to saddle to product (Å; atoms in order): N9-H20 1.01, 1.40, 3.46; C6-H20 3.79, 1.42, 1.09